Easiest reactions found, calculated (electronic energies, gas phase; relative to separate molecules; products apart, ions in contact)

reaction, barrier, reaction energy (kcal/mol)
C=C=N[C@@]1(C)C[C@H]1F >> CC#N.CC1=CC1F  45 ± 1  5 ± 1
C=C=N[C@@]1(C)C[C@H]1F >> C=C1CC1F.CC#N  49 ± 1  5 ± 1
C=C=N[C@@]1(C)C[C@H]1F >> C=C=NC(C)(F)C=C  52 ± 1  -14 ± 1
C=C=N[C@@]1(C)C[C@H]1F >> C=C(C)C(F)CC#N  59 ± 1  -40 ± 1
C=C=N[C@@]1(C)C[C@H]1F >> C=C=NC1(C)C=C1.F  78 ± 1  32 ± 1
C=C=N[C@@]1(C)C[C@H]1F >> C#C/N=C(\C)CCF  79 ± 1  -4 ± 1
C=C=N[C@@]1(C)C[C@H]1F >> C#CN[C@@]1(C)C[C@H]1F  86 ± 1  15 ± 1
CC(=O)C1N=N1.OSCC#CCl >> CC(O)(C(Cl)=C=CSO)C1N=N1  33 ± 1  -18 ± 1
CC(=O)C1N=N1.OSCC#CCl >> C=C(O/C(Cl)=C/CSO)C1N=N1  43 ± 1  -21 ± 1
CC/C(Cl)=C(/C)CSO >> CCC(Cl)C1(C)CS1=O  30 ± 1  3 ± 1
CC/C(Cl)=C(/C)CSO >> CC/C(Cl)=C(/C)C=S.O  56 ± 1  0 ± 1
CC/C(Cl)=C(/C)CSO >> CC[C@@](O)(Cl)[C@@]1(C)CS1  65 ± 2  -18 ± 1
CC/C(Cl)=C(/C)CSO >> CC=C=C(C)CSO.Cl  67 ± 1  30 ± 1
CCC(C)(N)O/C=C1/CO1 >> CCC(C)=N.O=CC1CO1  33 ± 1  -4 ± 1
CCC(C)(N)O/C=C1/CO1 >> CCC(C)=N.O/C=C1/CO1  39 ± 1  14 ± 1
CCC(C)(N)O/C=C1/CO1 >> C=C(N)CC.O/C=C1/CO1  48 ± 1  19 ± 1
CCC(C)(N)O/C=C1/CO1 >> C=C(CC)O/C=C1/CO1.N  78 ± 1  21 ± 1
C[C@]1(N)C(=N)CO[C@@]1(C)S >> CC(=S)C(C)(N)C(=N)CO  39 ± 1  9 ± 1
C[C@]1(N)C(=N)CO[C@@]1(C)S >> C[C@@]1(N)[C@@]2(C)OC[C@]1(N)S2  42 ± 1  6 ± 1
C[C@]1(N)C(=N)CO[C@@]1(C)S >> CC(=S)OC/C(N)=C(\C)N  54 ± 1  3 ± 1
C[C@]1(N)C(=N)CO[C@@]1(C)S >> C=C(S)C(C)(N)C(=N)CO  67 ± 1  14 ± 1
C[C@]1(N)C(=N)CO[C@@]1(C)S >> CO[C@@](C)(S)[C@@](C)(N)C#N  100 ± 1  5 ± 1
N=C1SCC2=NO[C@@H]1[C@@H]2Br >> N=C1SCC2=NO[C@H](Br)[C@@H]12  40 ± 1  -28 ± 1
C=C(C)[C@@H](O)[C@@](C)(F)NC >> C=C(C)C(O)/C(C)=N\C.F  44 ± 1  16 ± 1
C=C(C)[C@@H](O)[C@@](C)(F)NC >> CN[C@](C)(F)[C@@H]1OC1(C)C  72 ± 1  7 ± 1
CSC(C)(C)F.O=C1OCC1Cl >> C[S+]=C(C)C.[O-][C@@]1(F)OC[C@@H]1Cl  41 ± 1  35 ± 1